Lowest calculated barriers found (gas phase, no zero-point energy; products apart; closed-shell steps only; from a machine-learned potential)

Start: CCCC(=S)C(=O)CCl
- C=C.C=C(S)C(=O)CCl: energy change 115 ± 3 kJ/mol   Ea = 205 ± 3 kJ/mol
- CC/C=C1/SC1(O)CCl: energy change 59 ± 3 kJ/mol   Ea = 214 ± 3 kJ/mol
- CCCC1(S)O/C1=C/Cl: energy change 140 ± 3 kJ/mol   Ea = 231 ± 3 kJ/mol
- CCCC(=S)/C(O)=C\Cl: energy change 23 ± 3 kJ/mol   Ea = 291 ± 3 kJ/mol
- OC1(CCl)CCCC1=S: energy change -43 ± 3 kJ/mol   Ea = 335 ± 3 kJ/mol
Start: C[C@@H]1C[C@@]12C[C@@]2(N)F
- C[C@@H]1C[C@@]12CC2=N.F: energy change 96 ± 2 kJ/mol   Ea = 216 ± 2 kJ/mol
- C[C@@H]1C[C@]1(C)C(=N)F: energy change -111 ± 2 kJ/mol   Ea = 220 ± 9 kJ/mol
- C[C@@H]1C[C@@]12C=C2N.F: energy change 164 ± 2 kJ/mol   Ea = 241 ± 2 kJ/mol
- CC(F)CC1=C(N)C1: energy change 31 ± 2 kJ/mol   Ea = 320 ± 3 kJ/mol
Start: C/C=C(/C)C/C(=C/CF)NN
- CC[C@@]1(C)C/C(=N\N)[C@H]1CF: energy change -29 ± 3 kJ/mol   Ea = 225 ± 3 kJ/mol
- C/C=C(/C)C/C(CCF)=N\N: energy change -45 ± 3 kJ/mol   Ea = 228 ± 3 kJ/mol
- C/C=C(/C)CC(=N)/C=C\F.N: energy change -45 ± 3 kJ/mol   Ea = 238 ± 9 kJ/mol
Start: C[C@@]1(Cl)C[C@H](F)N1
- CC1=NC(F)C1.Cl: energy change 72 ± 2 kJ/mol   Ea = 127 ± 2 kJ/mol
- CC1=CC(F)N1.Cl: energy change 116 ± 2 kJ/mol   Ea = 154 ± 2 kJ/mol
- CC1(Cl)CC=N1.F: energy change 72 ± 2 kJ/mol   Ea = 216 ± 2 kJ/mol
- CC1(Cl)C=CN1.F: energy change 109 ± 2 kJ/mol   Ea = 230 ± 2 kJ/mol
- C=C(C)Cl.N=CF: energy change 59 ± 2 kJ/mol   Ea = 274 ± 9 kJ/mol
Start: COCC1CNCN1C
- C=NCC(COC)NC: energy change 49 ± 3 kJ/mol   Ea = 256 ± 3 kJ/mol
- C=NCN(C)CCOC: energy change 68 ± 3 kJ/mol   Ea = 443 ± 3 kJ/mol
Start: CNO[C@@H](C)C[C@@H](C)N
- C=N.C[C@H](O)C[C@@H](C)N: energy change -87 ± 3 kJ/mol   Ea = 248 ± 3 kJ/mol
- C/C=C/C(C)N.CNO: energy change 75 ± 3 kJ/mol   Ea = 279 ± 3 kJ/mol
- C=CCC(C)N.CNO: energy change 85 ± 3 kJ/mol   Ea = 281 ± 3 kJ/mol